Computed reactions, easiest found (gas phase, electronic energies; reactants and products apart; from a machine-learned potential, ±3 kJ/mol)

reaction, barrier, reaction energy (kJ/mol)
O=COO.S=C=NCc1ccccc1>>O=CO.S=C=NCC1=CC=C[C@H]2O[C@@H]12,118,-82
O=COO.S=C=NCc1ccccc1>>O=CO.S=C=NCC1=C[C@H]2O[C@H]2C=C1,120,-80
CN=C=S.O=COO>>C[N+]([O-])=C=S.O=CO,131,51
CN=C=S.O=COO>>C=NC(=S)C(O)OO,254,70
CN=C=S.O=COO>>C=NC(=S)OCOO,264,83
CN=C=S.Oc1ccccc1>>C/N=C(/S)Oc1ccccc1,172,13
CN=C=S.Oc1ccccc1>>CN1C(=S)[C@@H]2C=C[C@@]1(O)C=C2,179,73
CN=C=S.Oc1ccccc1>>C/N=C1/S[C@H]2C=C[C@@H]1C=C2O,197,97
CN=C=S.Oc1ccccc1>>CN1C(=S)[C@H]2C=C[C@@H]1C=C2O,199,70
CN=C=S.Oc1ccccc1>>C/N=C1/S[C@@H]2C=C[C@@]1(O)C=C2,217,128
CN=C=S.Oc1ccccc1>>C=NC(=S)C1CC=CC=C1O,222,110
CN=C=S.Oc1ccccc1>>C=NC(=S)C1(O)C=CC=CC1,258,117
CN=C=S.Oc1ccccc1>>OC1(CN=C=S)C=CCC=C1,274,45
OCCN=C=S.Oc1ccccc1>>O=C1C=CC=CC1C(=S)NCCO,129,4
OCCN=C=S.Oc1ccccc1>>OCC/N=C1\S[C@@H]2C=C[C@@]1(O)C=C2,154,71
OCCN=C=S.Oc1ccccc1>>OC/C=N/C(=S)[C@H]1C=CC=C[C@@H]1O,256,112